Loss of chloride, calculated (gas phase, electronic energies; products in contact; closed-shell steps only; from a machine-learned potential)

(reaction energy; kcal/mol)
CN[C@H](O)[C@H](Cl)CN[SiH3]>>C[NH2+]C(O)/C=C/N[SiH3].[Cl-]  3.4 ± 0.6
C[C@H](O)C[C@H]1NCC=C1CCl>>C=C1C=C[NH2+][C@@H]1C[C@H](C)O.[Cl-]  24.9 ± 0.8
O=C1[C@H]2C[SiH2]O[C@]1(OCl)N2>>O=C1NC(C#[O+])C[SiH2]O1.[Cl-]  -5.9 ± 2.1
CC(Cl)CN(C)C>>C=CC[NH+](C)C.[Cl-]  7.4 ± 0.5